Calculated start, saddle point and product (electronic energies, gas phase; from a machine-learned potential, ±2 kJ/mol)

CC(O)=C=C(O)F → CC(=O)C#CO.F (loss of hydrogen fluoride)

Reactant (Å):
C -0.413 1.386 -1.202
C -0.528 0.660 0.095
O -1.296 1.357 0.983
C 0.022 -0.500 0.370
C 0.645 -1.629 0.525
O 1.908 -1.797 0.960
F 0.068 -2.821 0.270
H 0.024 2.369 -1.034
H -1.405 1.532 -1.629
H 0.203 0.829 -1.899
H -1.343 0.851 1.799
H 2.043 -2.736 1.116

Transition state (Å), 114 kJ/mol above it:
C -0.483 1.557 -1.295
C -0.329 0.453 -0.313
O -1.415 0.167 0.344
C 0.886 -0.194 -0.114
C 1.009 -1.167 0.722
O 1.884 -1.990 1.190
F -0.370 -1.702 1.608
H 0.049 2.427 -0.912
H -1.528 1.806 -1.451
H -0.002 1.276 -2.229
H -1.197 -0.594 0.962
H 1.426 -2.539 1.844

Product (Å), at 3 kJ/mol:
C -0.435 1.547 -1.305
C -0.575 0.454 -0.291
O -1.654 0.169 0.210
C 0.610 -0.264 0.083
C 1.503 -0.960 0.500
O 2.487 -1.688 0.926
F -1.427 -1.779 1.967
H 0.289 2.280 -0.952
H -1.399 2.016 -1.475
H -0.047 1.129 -2.233
H -1.574 -1.082 1.354
H 2.152 -2.321 1.571

Changing bonds at start, saddle and product (Å; atoms numbered as listed): O3-H11 0.96, 1.00, 1.70; C5-F7 1.35, 1.72, 3.38; F7-H11 4.22, 1.53, 0.94